Calculated reaction path (gas phase, electronic energies; from a machine-learned potential, ±2 kJ/mol)

N[C@@]12NCC[C@@H]1OCBO2 → N=C1NCCC1OCBO

21
reactant, positions in Å
N 1.079 -1.963 0.637
C 0.486 -0.884 -0.072
N 0.082 -1.234 -1.391
C -0.765 -0.138 -1.876
C -1.537 0.303 -0.618
C -0.830 -0.413 0.547
O -0.670 0.316 1.740
C 0.108 1.505 1.582
B 1.279 1.368 0.547
O 1.439 0.241 -0.167
H 1.235 -1.686 1.598
H 1.977 -2.201 0.237
H 0.870 -1.426 -1.994
H -0.177 0.693 -2.275
H -1.422 -0.502 -2.662
H -2.584 0.016 -0.662
H -1.498 1.383 -0.489
H -1.374 -1.311 0.831
H 0.518 1.734 2.568
H -0.536 2.357 1.330
H 2.062 2.251 0.363

21
transition state, 106 kJ/mol above the reactant
N 0.905 -2.056 0.644
C 0.054 -1.271 0.005
N 0.021 -1.070 -1.285
C -0.829 0.067 -1.649
C -1.761 0.193 -0.442
C -1.008 -0.471 0.724
O -0.398 0.352 1.669
C 0.417 1.459 1.163
B 1.738 1.236 0.224
O 2.168 0.127 -0.285
H 0.882 -1.920 1.644
H 1.846 -1.995 0.270
H 0.859 -1.253 -1.820
H -0.189 0.940 -1.774
H -1.353 -0.140 -2.578
H -2.685 -0.352 -0.625
H -2.010 1.225 -0.216
H -1.661 -1.134 1.290
H 0.750 1.948 2.081
H -0.253 2.187 0.684
H 2.251 2.341 0.053

21
product, 5 kJ/mol relative to the reactant
N 0.792 -2.212 0.470
C -0.062 -1.390 -0.023
N -0.185 -1.123 -1.346
C -0.946 0.082 -1.634
C -1.800 0.233 -0.369
C -1.006 -0.470 0.741
O -0.287 0.353 1.633
C 0.523 1.387 1.061
B 1.942 1.132 0.397
O 2.599 -0.010 0.172
H 0.661 -2.259 1.477
H 2.120 -0.832 0.383
H 0.495 -1.496 -1.986
H -0.291 0.942 -1.785
H -1.552 -0.048 -2.528
H -2.741 -0.298 -0.505
H -2.029 1.266 -0.125
H -1.657 -1.057 1.384
H 0.735 2.056 1.901
H -0.071 2.008 0.378
H 2.502 2.144 0.078

Changing bonds at start, saddle and product (Å; atoms numbered as listed): N1–H12 1.01, 1.01, 1.92; C2–O10 1.48, 2.55, 3.00; O10–H12 2.53, 2.22, 0.97


CCC(=S)C(N)Cl → CCC(=S)C=N.Cl (loss of hydrogen chloride)

15
reactant, positions in Å
C 1.482 1.479 -0.096
C 0.133 1.234 0.589
C -0.728 0.249 -0.152
S -1.821 0.706 -1.256
C -0.512 -1.219 0.165
N -1.679 -1.983 0.073
Cl 0.840 -1.760 -1.006
H 1.323 1.773 -1.132
H 2.105 0.589 -0.085
H 2.010 2.283 0.414
H -0.414 2.173 0.644
H 0.296 0.873 1.607
H -0.037 -1.347 1.132
H -1.506 -2.969 0.186
H -2.177 -1.797 -0.788

15
transition state, 99 kJ/mol above the reactant
C 1.351 1.304 -0.084
C -0.023 1.413 0.593
C -0.993 0.453 -0.017
S -2.250 0.862 -0.960
C -0.712 -0.975 0.271
N -1.362 -1.921 -0.303
Cl 1.515 -2.500 -0.337
H 1.276 1.591 -1.132
H 1.743 0.289 -0.038
H 2.049 1.976 0.410
H -0.421 2.421 0.508
H 0.078 1.168 1.654
H 0.056 -1.262 0.977
H -0.938 -2.846 -0.240
H -2.052 -1.689 -1.009

15
product, 32 kJ/mol relative to the reactant
C 1.246 1.668 -0.200
C -0.076 1.547 0.565
C -0.967 0.534 -0.085
S -2.271 0.911 -0.973
C -0.547 -0.889 0.107
N -1.101 -1.900 -0.427
Cl 0.583 -4.333 0.516
H 1.062 2.011 -1.217
H 1.770 0.715 -0.252
H 1.899 2.385 0.294
H -0.585 2.507 0.596
H 0.125 1.228 1.591
H 0.304 -1.062 0.764
H -0.241 -3.435 0.033
H -1.884 -1.605 -1.018

Bond lengths, start to saddle to product (Å; atoms in order): C5–Cl7 1.87, 2.77, 3.65; N6–H14 1.01, 1.02, 1.82; Cl7–H14 2.90, 2.48, 1.31


O=CC1=C(NP)S1 → O=CC1PNC1=S

11
reactant, positions in Å
O -1.830 2.282 -1.202
C -0.737 2.396 -0.672
C -0.015 1.265 -0.180
C 0.102 -0.011 0.074
N -0.401 -1.247 0.004
P 0.332 -2.687 0.619
S 1.562 0.728 0.728
H -0.252 3.373 -0.544
H -1.293 -1.327 -0.458
H 1.629 -2.492 0.100
H 0.678 -2.206 1.899

11
transition state, 77 kJ/mol above the reactant
O -1.388 -2.083 0.104
C -0.300 -1.731 -0.306
C -0.020 -0.378 -0.752
C 0.937 0.531 -0.334
N 0.484 1.598 0.364
P -1.204 1.480 0.711
S 2.412 0.064 -0.930
H 0.549 -2.425 -0.400
H 1.039 2.433 0.449
H -1.332 0.512 -0.434
H -1.142 0.423 1.647

11
product, -182 kJ/mol relative to the reactant
O -1.306 -1.956 0.708
C -0.515 -1.527 -0.094
C -0.462 -0.084 -0.524
C 0.925 0.554 -0.412
N 0.611 1.534 0.465
P -1.113 1.228 0.641
S 2.331 0.167 -1.134
H 0.235 -2.175 -0.574
H 1.245 2.254 0.773
H -0.842 -0.005 -1.544
H -1.073 0.433 1.811

Bond lengths, start to saddle to product (Å; atoms in order): C3–S7 1.90, 2.48, 2.87; P6–H10 1.41, 1.50, 2.52; C3–P6 4.05, 2.64, 1.87; C3–H10 4.11, 1.62, 1.09